Loss of hydrogen bromide, calculated barrier and reaction energy (electronic energies, gas phase; products apart; closed-shell steps only; from a machine-learned potential, ±0.02 eV)

(barrier, reaction energy; eV)
C=C1CCNC1(Cl)Br → Br.C=C1CCN=C1Cl: 0.60, 0.36
CC(=O)NCC(O)(O)Br → Br.CC(=O)NCC(=O)O: 0.94, 0.05
O[C@@]12N[C@@H]1[C@H](Br)O2 → Br.O=c1[nH]cco1: 1.17, -2.12
CC1(Br)CCCO1 → Br.C=C1CCCO1: 1.22, 1.03
CSC=C=C(S)Br → Br.CSC=C=C=S: 1.31, 0.35
O=C(Br)N=C=CO → Br.O=C=NC#CO: 1.71, 0.85
C[C@@H]1CN(O)C[C@H](Br)O1 → Br.CC1CN(O)C=CO1: 1.72, 0.79
CC1=C(C(C)C)N1C(C)Br → Br.C=CN1C(C)=C1C(C)C: 1.88, 1.20
CN(C)C(O)(O)CBr → Br.CN(C)C1(O)CO1: 2.87, 1.51
C/C=C(\Br)CF → Br.CC=C=CF: 3.13, 1.54